Isomers, calculated energies in kJ/mol (electronic energies, gas phase; best shapes found; from a machine-learned potential, ±2 kJ/mol)

CCC(=O)N(S)C(C)F < CCC(=O)[NH+]([S-])C(C)F < C/C=C(\O)N(S)C(C)F
0, 91, 95

---

FC1CC=CC[SiH2]1 < F[C@H]1C[C@@H]2[SiH2][C@@H]2C1 < C=C[C@@H]1C[C@@H](F)[SiH2]1
0, 59, 94